Calculated reaction energies (electronic energies, gas phase; reactants and products apart; closed-shell steps only; from a machine-learned potential)

C=C/[CH:1]=[CH:2]/C.CB(C)C1=N[NH:3]O1>>C=C[CH2:1][CH:2](C)[N:3]1N=C(B(C)C)O1
broken N3-H4; formed C1-H4, C2-N3
ΔE = -1.00 ± 0.04 eV

CO[C:1](OCC(=O)O)=[O:2].F[B:3](F)[F:4]>>CO[C:1](OCC(=O)O)([O:2][B:3](F)F)[F:4]
broken B3-F4; formed C1-F4, O2-B3
ΔE = 0.63 ± 0.04 eV

CO[C:2](O[CH2:1]C(O)=[O:4])=[O:3].F[B:5](F)F>>CO[C:2]1([OH+:3][B-:5](F)(F)F)O[CH:1]=C(O)[O:4]1
broken C1-H6; formed C2-O4, O3-H6, O3-B5
ΔE = 1.50 ± 0.04 eV

F[B:4](F)F.O=C(O)CO[C:1](O[CH3:3])=[O:2]>>O=C(O)CO[C:1]1([OH+:2][B-:4](F)(F)F)O[CH2:3]1
broken C3-H5; formed C1-C3, O2-H5, O2-B4
ΔE = 1.07 ± 0.04 eV

C[C:1](=O)[CH:2](C)[N:3](C)[NH2:4]>>C/[CH:2]=[N:3]\C.C[C:1](=O)[NH2:4]
broken C1-C2, N3-N4; formed C1-N4
ΔE = -0.82 ± 0.02 eV

CC(=[O:1])[CH:2](C)[N:3](N)[CH3:4]>>C/C([OH:1])=[CH:2]\C.N[N:3]=[CH2:4]
broken C2-N3, C4-H5; formed O1-H5
ΔE = 0.88 ± 0.02 eV

CC(=O)[CH:1](C)[N:2](C)[NH2:3]>>CC(=O)/[C:1](C)=[N:2]/C.[NH3:3]
broken C1-H4, N2-N3; formed N3-H4
ΔE = -0.65 ± 0.02 eV

CC(C([CH3:1])=[O:2])N(C)N>>CC(C(=[CH2:1])[OH:2])N(C)N
broken C1-H3; formed O2-H3
ΔE = 0.38 ± 0.02 eV

CC(=O)C(C)[N:1]([CH3:2])[NH2:3]>>CC(=O)C(C)[N:1]=[CH2:2].[NH3:3]
broken N1-N3, C2-H4; formed N3-H4
ΔE = -0.44 ± 0.02 eV

CC(=[O:1])[CH:2](C)N(C)N>>C/C([OH:1])=[C:2](/C)N(C)N
broken C2-H3; formed O1-H3
ΔE = 0.50 ± 0.02 eV

CO/[CH:4]=C/C=[CH2:3].CO[C:1](OC)=[O:2]>>CO[C:1]1(OC)[O:2][CH:4](OC)C=C[CH2:3]1
formed C1-C3, O2-C4
ΔE = -0.14 ± 0.02 eV

CCC1=CN=[CH:1][C:2]1(C)[CH3:3]>>CCC1=[C:2](C)[CH:1]([CH3:3])N=C1
broken C2-C3; formed C1-C3
ΔE = -0.23 ± 0.03 eV

CC[C:1]1=CN=C[C:2]1(C)[CH3:3]>>CC[C:1]1([CH3:3])C=NC=[C:2]1C
broken C2-C3; formed C1-C3
ΔE = -0.02 ± 0.03 eV

CC1(C)[C:2](C[CH3:1])=CN=[CH:3]1>>CC1(C)[C:2]2(C=N[CH2:3]1)C[CH2:1]2
broken C1-H4; formed C1-C2, C3-H4
ΔE = 0.43 ± 0.03 eV

CC1(C)C([CH2:1]C)=CN=[CH:2]1>>CC1(C)/C(=[CH:1]\C)C=N[CH2:2]1
broken C1-H3; formed C2-H3
ΔE = 0.01 ± 0.03 eV

CO[C:1](=O)[O:2]C.C[BH2:3]>>CO[CH:1]=O.C[O:2][BH:3]C
broken C1-O2, B3-H4; formed C1-H4, O2-B3
ΔE = -1.51 ± 0.02 eV

CN1CN([CH:1]=[O:2])CC[PH:3]1>>CN1CN2CC[P:3]1[CH:1]2[OH:2]
broken P3-H4; formed C1-P3, O2-H4
ΔE = 0.45 ± 0.03 eV

CN1CN([CH:1]=[O:2])CC[PH:3]1>>CN1CN2CC[P:3]1[O:2][CH2:1]2
broken P3-H4; formed C1-H4, O2-P3
ΔE = -0.25 ± 0.03 eV

CN1C[N:1]([CH:2]=O)[CH2:3]CP1>>CN1C[N:1]=[CH:3]CP1.O=[CH2:2]
broken N1-C2, C3-H4; formed C2-H4
ΔE = 1.77 ± 0.03 eV

C[N:1]1[CH2:2][O:3][C:4]12CC2>>C1C[C:4]1=[O:3].C[N:1]=[CH2:2]
broken N1-C4, C2-O3
ΔE = 0.39 ± 0.02 eV

CN1C2(CC2)[O:2][CH2:1]1>>C[N+](C1([O-:2])CC1)=[CH2:1]
broken C1-O2
ΔE = 0.47 ± 0.02 eV

C[N:1]1[CH2:2][O:3][C:4]12CC2>>C[N:1]=[C:4]1CC1.[CH2:2]=[O:3]
broken N1-C2, O3-C4
ΔE = 0.49 ± 0.02 eV

CN1CO[C:1]12[CH2:2][CH2:3]2>>CN1CO[CH:1]1[CH:3]=[CH2:2]
broken C1-C2, C3-H4; formed C1-H4
ΔE = -0.38 ± 0.02 eV

C[N:1]1CO[C:2]12C[CH2:3]2>>C[NH:1]CO[C:2]1=[CH:3]C1
broken N1-C2, C3-H4; formed N1-H4
ΔE = 0.72 ± 0.02 eV

CCN(C)[CH:1](C)[O:2][Cl:3]>>CCN(C)[C:1](C)=[O:2].[ClH:3]
broken C1-H4, O2-Cl3; formed Cl3-H4
ΔE = -2.26 ± 0.02 eV

CC(OCl)[N:3](C)[CH2:2][CH3:1]>>CC(OCl)[NH:3]C.[CH2:1]=[CH2:2]
broken C1-H4, C2-N3; formed N3-H4
ΔE = 0.84 ± 0.02 eV

CC[N:1]([CH3:2])[CH:3](C)[O:4]Cl>>CC/[N:1]=[CH:3]\C.Cl[O:4][CH3:2]
broken N1-C2, C3-O4; formed C2-O4
ΔE = 0.92 ± 0.02 eV

COC(=O)[O:2][CH2:1]C1CC1.F[B:3](F)[F:4]>>C1CC1[CH2:1][F:4].COC(=O)[O:2][B:3](F)F
broken C1-O2, B3-F4; formed C1-F4, O2-B3
ΔE = 0.62 ± 0.04 eV

CO[C:2](=O)[O:1]CC1CC1.F[B:3](F)[F:4]>>CO[C:2](=O)[F:4].F[B:3](F)[O:1]CC1CC1
broken O1-C2, B3-F4; formed O1-B3, C2-F4
ΔE = 0.51 ± 0.04 eV

F[B:3](F)[F:4].O=C(OCC1CC1)[O:1][CH3:2]>>O=C(OCC1CC1)[O:1][B:3](F)F.[CH3:2][F:4]
broken O1-C2, B3-F4; formed O1-B3, C2-F4
ΔE = 0.64 ± 0.04 eV

C[O:3][C:1](OCC1C[CH2:4]1)=[O:2].F[B:5](F)F>>C[O+:3]([C@:1]1([OH:2])OC[C@H]2C[C@H:4]21)[B-:5](F)(F)F
broken C4-H6; formed C1-C4, O2-H6, O3-B5
ΔE = -0.16 ± 0.04 eV

C/N=C/[CH:1]([NH2:2])[NH2:3]>>C/N=C/[CH:1]=[NH:3].[NH3:2]
broken C1-N2, N3-H4; formed N2-H4
ΔE = 0.51 ± 0.02 eV

C/[N:1]=[CH:2]/C(N)[NH2:3]>>C[NH:1][C@H:2]1[C@@H](N)[NH:3]1
broken N3-H4; formed N1-H4, C2-N3
ΔE = 0.73 ± 0.02 eV

C/[N:1]=[CH:2]/C(N)[NH2:3]>>C[NH:1][C@H:2]1[C@H](N)[NH:3]1
broken N3-H4; formed N1-H4, C2-N3
ΔE = 0.74 ± 0.02 eV

C/N=[CH:1]/C(N)[NH2:2]>>C/N=[C-:1]/C(N)[NH3+:2]
broken C1-H3; formed N2-H3
ΔE = 2.62 ± 0.02 eV

C/[N:1]=C/[CH:2](N)N>>C[NH:1]C=[C:2](N)N
broken C2-H3; formed N1-H3
ΔE = -0.05 ± 0.02 eV

CO[C:1](OCOC(F)(F)F)=[O:2].C[OH:3]>>CO[C:1](OCOC(F)(F)F)([OH:2])[O:3]C
broken O3-H4; formed C1-O3, O2-H4
ΔE = 0.16 ± 0.04 eV

COC(=O)[O:2][CH2:1]OC(F)(F)F.C[OH:3]>>COC(=O)[OH:2].C[O:3][CH2:1]OC(F)(F)F
broken C1-O2, O3-H4; formed C1-O3, O2-H4
ΔE = -0.20 ± 0.04 eV

C[O:2][C:1](=O)OCOC(F)(F)F.O[CH3:3]>>C[OH:2].O=[C:1](OCOC(F)(F)F)[CH2:3]O
broken C1-O2, C3-H4; formed C1-C3, O2-H4
ΔE = 0.17 ± 0.04 eV